Computed reactions and their energies (gas phase, electronic energies; relative to separate molecules; products apart, ions in contact; closed-shell steps only; from a machine-learned potential, ±0.6 kcal/mol)

reaction, reaction energy (kcal/mol)
CC(=O)N(C)CCF -> C=CN(C)C(C)=O.F | +8
CC(=O)N(C)CCF -> C=C(O)N(C)CCF | +26
CC(=O)N(C)CCF -> C/N=C(\C)O.C=CF | +32
CC(=O)N(C)CCF -> C=C([O-])[NH+](C)CCF | +38
CC(=O)N(C)CCF -> C/N=C(/C)O.C=CF | +33
CC(=O)N(C)CCF -> C=NCCF.CC=O | +38
CC(=O)N(C)CCF -> CC(=O)N(C)C(C)F | -6
C=C=C(Cl)NC(CC)N=C -> C=C(C/N=C/CC)C(=N)Cl | -30
C=C=C(Cl)NC(CC)N=C -> C=C(C/N=C\CC)C(=N)Cl | -28
C=C=C(Cl)NC(CC)N=C -> C=C=C=NC(CC)N=C.Cl | +21
C=C=C(Cl)NC(CC)N=C -> C=C/C(Cl)=N/C(CC)N=C | -25
C=C=C(Cl)NC(CC)N=C -> C#C[C@]1(Cl)CN[C@@H](CC)N1 | -14
CC#CCC(CC)ON -> CC#CC(C=O)CC.N | -29
CC#CCC(CC)ON -> CC#CC/C=C/C.NO | +19
CC#CCC(CC)ON -> CC#CCC(=O)CC.N | -35
C=CN(C)C.CSCS(=O)(=O)Cl -> CSC=S(=O)(Cl)OCCN(C)C | +32
C=CN(C)C.CSCS(=O)(=O)Cl -> C=S(=O)([O-])Cl.CSCC=[N+](C)C | +19